Addition: 6 computed examples (gas phase, electronic energies; relative to the pair in contact; closed-shell steps only; ±0.6 kcal/mol)

(reaction energy; kcal/mol)
- CS(=O)(=O)CC#N.[C-]#N → CS(=O)([O-])(C#N)CC#N: 37
- CC#[O+].COCCC#N → C[OH+]CC=C=NC(C)=O: 13
- CC#[O+].N#CCCl → CC(=[OH+])N=C=CCl: 18
- CCC#N.[CH2-]C#N → CC/[C-]=N\CC#N: 26
- N#CCc1ccc(C(F)(F)F)cc1.[OH-] → N#CCC1=CC(O)C(C(F)(F)F)=C[CH-]1: 5
- CC#[O+].CC(C)CC#N → CC(=O)CC(C)CC#[NH+]: -5